Calculated barriers (electronic energies, gas phase; closed-shell steps only; ±0.6 kcal/mol)

From C/N=C(\C)C1(S)CO1

| product | barrier (kcal/mol) |
|---|---|
| C/N=C(\C)C(=S)CO | 33 |
| C/N=C(\C)C(=O)CS | 46 |
| C/N=C(\C)C(=S)OC | 67 |
| C=N/C(C)=C1\CO1.S | 72 |


From C[C@@H]1N[C@@H]1SN=C=S

| product | barrier (kcal/mol) |
|---|---|
| CC1C=N1.S=C=NS | 59 |


From CC=C=C(CCS)C(C)(C)O

| product | barrier (kcal/mol) |
|---|---|
| C=C(/C=C/C)C(C)(C)O.C=S | 34 |
| CC(C)=O.CCC#CCCS | 44 |
| CC(C)=O.CC=C=CCCS | 81 |
| C.CC=C=C(CCS)C(C)=O | 86 |